Hydrogen transfer between molecules: 5 computed examples (electronic energies, gas phase; relative to separate molecules; products in contact; closed-shell steps only)

(barrier, reaction energy; kcal/mol)
CC(CBr)NS.CO/C(Br)=C/O → CC(CBr)N[S-].COC(Br)C=[OH+]: 31.8 ± 2.2, 24.4 ± 2.2
C/N=C(\Br)NO.ClCNN1CC1 → C/N=C(\Br)[N-]O.ClCN[NH+]1CC1: 19.6 ± 0.8, 17.1 ± 0.9
BCC(=O)OC.[SiH3]C#CC=S → B/C=C(/[O-])OC.[SiH3]C#CC=[SH+]: 36.8 ± 2.1, 26.7 ± 0.8
CC(N)C(O)O.OC1=NOC1S → CC([NH3+])C(O)O.OC1=NOC1[S-]: 1.5 ± 0.8, 0.1 ± 0.8
C=C(N=N)ON.CCSSC → C/C=[S+]/SC.C=C([N-]N)ON: 45.0 ± 2.1, 37.4 ± 2.1